Computed barriers and reaction energies (gas phase, no zero-point energy; reactants and products apart; closed-shell steps only)

CC(Cl)c1c[cH:2]c(C(F)(F)F)c[cH:1]1.[CH:3]#[N:4] → C[C@H](Cl)C1=C[C@@H:2]2C(C(F)(F)F)=C[C@H:1]1[CH:3]=[N:4]2 ([4+2] cycloaddition): formed C1–C3, C2–N4; energy change 19.8 ± 1.1 kcal/mol, activation energy 43.3 ± 1.1 kcal/mol

CC(Cl)[c:1]1cc[c:2](C(F)(F)F)cc1.[CH:3]#[N:4] → C[C@H](Cl)[C@:1]12C=C[C@:2](C(F)(F)F)(C=C1)[CH:3]=[N:4]2 ([4+2] cycloaddition): formed C1–N4, C2–C3; energy change 19.7 ± 1.1 kcal/mol, activation energy 43.6 ± 1.1 kcal/mol

CC(Cl)[c:1]1cc[c:2](C(F)(F)F)cc1.[CH:3]#[N:4] → C[C@H](Cl)[C@:1]12C=C[C@:2](C(F)(F)F)(C=C1)[N:4]=[CH:3]2 ([4+2] cycloaddition): formed C1–C3, C2–N4; energy change 21.8 ± 1.2 kcal/mol, activation energy 44.5 ± 1.1 kcal/mol

FC(F)(F)c1ccc(C(Cl)[CH3:1])cc1.[CH:2]#[N:3] → FC(F)(F)c1ccc(C(Cl)[CH2:1][CH:2]=[NH:3])cc1 (addition): broken C1–H4; formed C1–C2, H4–N3; energy change -8.2 ± 1.1 kcal/mol, activation energy 95.3 ± 1.1 kcal/mol

CC(Cl)c1cc[c:1](C(F)(F)F)c[cH:2]1.[CH:3]#[N:4] → C[C@H](Cl)C1=[C:2]=C[C@@:1](C(F)(F)F)([CH:3]=[NH:4])C=C1 (addition): broken C2–H5; formed C1–C3, H5–N4; energy change 67.9 ± 1.1 kcal/mol, activation energy 101.5 ± 1.1 kcal/mol

ClCC[c:1]1cc[c:2](Cl)cc1.[CH:3]#[N:4] → ClCC[C@:1]12C=C[C@:2](Cl)(C=C1)[CH:3]=[N:4]2 ([4+2] cycloaddition): formed C1–N4, C2–C3; energy change 23.2 ± 0.9 kcal/mol, activation energy 44.3 ± 0.9 kcal/mol

ClCCc1c[cH:1]c(Cl)c[cH:2]1.[CH:3]#[N:4] → ClCCC1=C[C@H:1]2C(Cl)=C[C@@H:2]1[CH:3]=[N:4]2 ([4+2] cycloaddition): formed C1–N4, C2–C3; energy change 23.0 ± 0.9 kcal/mol, activation energy 44.8 ± 0.9 kcal/mol

ClC[CH2:1]c1ccc(Cl)c[cH:2]1.[CH:3]#[N:4] → ClC/[CH:1]=C1\C=CC(Cl)=C[CH:2]1[N:4]=[CH2:3] (addition): broken C1–H5; formed C2–N4, H5–C3; energy change 31.3 ± 0.8 kcal/mol, activation energy 56.2 ± 0.8 kcal/mol

ClC[CH2:1]c1ccc(Cl)cc1.[CH:2]#[N:3] → ClC[CH:1](c1ccc(Cl)cc1)[CH:2]=[NH:3] (addition): broken C1–H4; formed C1–C2, H4–N3; energy change -6.7 ± 0.8 kcal/mol, activation energy 89.7 ± 0.9 kcal/mol

ClCCC(=[O:1])[OH:2].[CH:3]#[N:4] → ClCCC([O:1][CH:3]=[NH:4])=[O:2] (addition): broken O2–H5; formed O1–C3, H5–N4; energy change -1.9 ± 0.6 kcal/mol, activation energy 23.7 ± 0.6 kcal/mol

OC([CH2:1]CCl)=[O:2].[CH:3]#[N:4] → O/C(=[CH:1]/CCl)[O:2][CH:3]=[NH:4] (addition): broken C1–H5; formed O2–C3, H5–N4; energy change 16.2 ± 0.6 kcal/mol, activation energy 45.9 ± 0.6 kcal/mol

N#[CH:3].O[C:1](CCCl)=[O:2] → N#[C:3][C:1](O)(CCCl)[OH:2] (addition): broken C3–H4; formed C1–C3, O2–H4; energy change 3.0 ± 0.6 kcal/mol, activation energy 53.2 ± 0.6 kcal/mol

O=C(O)C[CH2:1][Cl:2].[CH:3]#[N:4] → O=C(O)C[CH2:1]/[N:4]=[CH:3]\[Cl:2] (two become one): broken C1–Cl2; formed C1–N4, Cl2–C3; energy change -7.1 ± 0.6 kcal/mol, activation energy 71.1 ± 0.6 kcal/mol

C[C:1](CCCCl)=[O:2].[FH:3] → C[C:1](CCCCl)([OH:2])[F:3] (addition): broken F3–H4; formed C1–F3, O2–H4; energy change -8.4 ± 0.6 kcal/mol, activation energy 32.7 ± 0.6 kcal/mol

O=[C:1](CCCCl)[CH3:2].[FH:3] → O=[C:1](CCCCl)[F:3].[CH4:2] (exchange): broken C1–C2, F3–H4; formed C1–F3, C2–H4; energy change -5.1 ± 0.6 kcal/mol, activation energy 64.1 ± 0.6 kcal/mol

CO[C:1](C(C)Cl)=[O:2].[FH:3] → CO[C@@:1]([C@H](C)Cl)([OH:2])[F:3] (addition): broken F3–H4; formed C1–F3, O2–H4; energy change -1.3 ± 0.6 kcal/mol, activation energy 31.1 ± 0.6 kcal/mol

CO[C:1](C(C)Cl)=[O:2].[FH:3] → CO[C@:1]([C@H](C)Cl)([OH:2])[F:3] (addition): broken F3–H4; formed C1–F3, O2–H4; energy change -1.2 ± 0.6 kcal/mol, activation energy 34.1 ± 0.6 kcal/mol

CC(Cl)[C:1](=O)[O:2]C.[FH:3] → CC(Cl)[C:1](=O)[F:3].C[OH:2] (exchange): broken C1–O2, F3–H4; formed C1–F3, O2–H4; energy change 11.8 ± 0.6 kcal/mol, activation energy 38.5 ± 0.6 kcal/mol

CC(Cl)C(=O)[O:1][CH3:2].[FH:3] → CC(Cl)C(=O)[OH:1].[CH3:2][F:3] (exchange): broken O1–C2, F3–H4; formed O1–H4, C2–F3; energy change 4.0 ± 0.6 kcal/mol, activation energy 70.2 ± 0.6 kcal/mol

C[CH:1](C(F)F)[Cl:2].[FH:3] → C[CH:1](C(F)F)[F:3].[ClH:2] (exchange): broken C1–Cl2, F3–H4; formed C1–F3, Cl2–H4; energy change 4.9 ± 0.5 kcal/mol, activation energy 59.9 ± 0.5 kcal/mol

ClCCC[CH:1]=[CH2:2].[FH:3] → ClCCC[CH:1]([CH3:2])[F:3] (addition): broken F3–H4; formed C1–F3, C2–H4; energy change -17.2 ± 0.5 kcal/mol, activation energy 41.5 ± 0.5 kcal/mol

ClCCC[CH:1]=[CH2:2].[FH:3] → ClCCC[CH2:1][CH2:2][F:3] (addition): broken F3–H4; formed C1–H4, C2–F3; energy change -12.6 ± 0.5 kcal/mol, activation energy 50.5 ± 0.5 kcal/mol

CC(C)C[CH2:1][Cl:2].[FH:3] → CC(C)C[CH2:1][F:3].[ClH:2] (exchange): broken C1–Cl2, F3–H4; formed C1–F3, Cl2–H4; energy change 6.2 ± 0.5 kcal/mol, activation energy 54.2 ± 0.5 kcal/mol

C[CH:2](C)[CH2:1]CCl.[FH:3] → C[CH2:2]C.ClC[CH2:1][F:3] (exchange): broken C1–C2, F3–H4; formed C1–F3, C2–H4; energy change 13.5 ± 0.5 kcal/mol, activation energy 97.9 ± 0.5 kcal/mol

CC(CCCl)[CH3:1].[FH:2] → CC(CCCl)[CH2:1][F:2].[H:3][H:4] (exchange): broken C1–H3, F2–H4; formed C1–F2, H3–H4; energy change 24.4 ± 0.5 kcal/mol, activation energy 106.8 ± 0.5 kcal/mol